Isomers, calculated energies in kcal/mol (gas phase, no zero-point energy; best shapes found; ±0.6 kcal/mol)

| isomer | energy |
|---|---|
| CC(N)(C#N)S(C)(=O)=O | 0.0 |
| C=S(=O)(O)C(C)(N)C#N | 46.0 |
| CC(N)=S(C)(=O)OC#N | 59.2 |

| isomer | energy |
|---|---|
| C=C(C(N)=O)/C(C)=C/C | 0.0 |
| C=C1C(=N)O[C@@H](C)[C@@H]1C | 1.7 |
| C=CC(C)C(=C)C(N)=O | 3.6 |
| C=C(C#N)[C@@H](C)[C@H](C)O | 7.5 |
| C=C(C=N)C(C)C(C)=O | 10.2 |
| C[C@H]1[C@@H]2C[C@@]1(C)C(=N)O2 | 15.1 |
| C=CC(C)C(=C)C(=N)O | 15.8 |
| C=C[C@@H](C)[C@H](C)OC#N | 25.1 |

| isomer | energy |
|---|---|
| FC1=CSN[C@@H]2CC=N[C@@H]12 | 0.0 |
| N[C@@H]1CC=N[C@H]1C(F)=C=S | 9.2 |
| N=CC/C=N\C=C(/F)C=S | 11.8 |
| N[C@@H]1C=CN2[C@H]1[C@]2(F)C=S | 16.8 |
| C/C=N\C(C=N)C(F)=C=S | 27.0 |
| N[C@@H]1C=CN2S[C][C@H](F)[C@@H]12 | 34.5 |

| isomer | energy |
|---|---|
| CCC1CN=[S+]N=C([O-])N1 | 0.0 |
| C/C=C/CN1OC(=N)NS1 | 52.7 |
| CCC1CN2OC(=NS2)N1 | 69.0 |
| CCC1CN2OC(=N1)NS2 | 72.5 |